[1,3] shift of a group, calculated (electronic energies, gas phase; closed-shell steps only; machine-learned potential)

barrier, reaction energy in kcal/mol
CP(C)C(O)CS(C)(=O)=O>>C=S(C)(=O)OC(O)P(C)C  85 ± 1  52 ± 1
CC(N)OC#CCO>>CC(N)C(=C=O)CO  31 ± 1  -32 ± 1
C#C[C@](F)(Cl)[C@H](F)CC>>CCC(F)C(F)=C=CCl  57 ± 1  0 ± 1
CCC(C)C#CCC=N>>CC=C=C(CC)CC=N  83 ± 2  -1 ± 1
C#CC(O)CCO>>OC=C=CCCO  66 ± 1  -2 ± 1
FC#COP1COO1>>O=C=C(F)P1COO1  32 ± 1  -30 ± 1